Computed reactions, easiest found (gas phase, electronic energies; relative to separate molecules; products apart, ions in contact; closed-shell steps only)

From C/N=C(\S)Cl.O=C1CP(O)C1
  CNC(S)(Cl)OC1=CP(O)C1   Ea = 27.2 ± 0.8 kcal/mol; ΔE = -0.9 ± 0.8 kcal/mol

---

From C=C(S)C(C)(Cl)C(=S)Cl
  CC1=C(Cl)SCC1=S.Cl   Ea = 35.6 ± 2.1 kcal/mol; ΔE = -17.6 ± 0.6 kcal/mol
  C=C1S[C@](S)(Cl)[C@@]1(C)Cl   Ea = 37.3 ± 0.7 kcal/mol; ΔE = -2.7 ± 0.6 kcal/mol
  C=C1SC(=S)C1(C)Cl.Cl   Ea = 38.8 ± 0.6 kcal/mol; ΔE = 0.3 ± 0.6 kcal/mol
  C[C@]1(Cl)C(=S)C[C@]1(S)Cl   Ea = 38.9 ± 0.7 kcal/mol; ΔE = -1.3 ± 0.6 kcal/mol
  C=C1SS[C@H](Cl)[C@@]1(C)Cl   Ea = 45.3 ± 2.1 kcal/mol; ΔE = -19.3 ± 0.6 kcal/mol
  C=C(S)C(=C)C(=S)Cl.Cl   Ea = 53.4 ± 0.7 kcal/mol; ΔE = 12.6 ± 0.6 kcal/mol
  CC(=S)C(C)(Cl)C(=S)Cl   Ea = 55.5 ± 0.6 kcal/mol; ΔE = -5.1 ± 0.6 kcal/mol

---

From O=C(Cl)C1=NS1.OC(O)(F)Cl
  Cl.O=C(OC(O)(F)Cl)C1=NS1   Ea = 39.5 ± 0.8 kcal/mol; ΔE = -4.4 ± 0.8 kcal/mol
  O=C(Cl)[C@]1(O[C@](O)(F)Cl)NS1   Ea = 41.7 ± 0.8 kcal/mol; ΔE = -20.7 ± 0.8 kcal/mol

---

From C=C(C)C(N)N(C)OC
  C=C(C)/C(N)=N/C.CO   Ea = 60.3 ± 0.6 kcal/mol; ΔE = -29.3 ± 0.6 kcal/mol
  CON1CC(C)(C)C1N   Ea = 74.7 ± 2.1 kcal/mol; ΔE = -4.3 ± 0.6 kcal/mol
  C=C(C)C=N.CNOC   Ea = 76.9 ± 0.7 kcal/mol; ΔE = 16.4 ± 0.6 kcal/mol
  C[C@H]1CCON(C)[C@@H]1N   Ea = 101.4 ± 0.7 kcal/mol; ΔE = -19.6 ± 0.6 kcal/mol

---

From C/C(C[C@H]1CN[C@@H]1C)=N/S
  C/C(C[C@H]1CN[C@@H]1C)=[NH+]/[S-]   Ea = 49.1 ± 0.7 kcal/mol; ΔE = 3.4 ± 0.7 kcal/mol
  C=C(C)NS.CC1C=CN1   Ea = 69.4 ± 0.7 kcal/mol; ΔE = 36.6 ± 0.7 kcal/mol
  C=CC(CN)C/C(C)=N\S   Ea = 89.4 ± 0.7 kcal/mol; ΔE = -5.1 ± 0.7 kcal/mol
  CNC(C)/C=C/C(C)=N\S   Ea = 95.4 ± 0.7 kcal/mol; ΔE = -1.5 ± 0.7 kcal/mol

---

From CO/C=C(\F)CF
  C=C(F)C(F)OC   Ea = 53.2 ± 0.5 kcal/mol; ΔE = -8.9 ± 0.5 kcal/mol
  C=[O+][CH-]C(F)CF   Ea = 62.4 ± 0.5 kcal/mol; ΔE = 44.5 ± 0.5 kcal/mol
  COC=C=CF.F   Ea = 79.1 ± 0.5 kcal/mol; ΔE = 23.2 ± 0.5 kcal/mol
  CC(F)(C=O)CF   Ea = 80.5 ± 2.1 kcal/mol; ΔE = -24.2 ± 0.5 kcal/mol

---

From CC(F)CC(=C=CCl)CO
  C=O.CC(F)CC#CCCl   Ea = 46.0 ± 0.7 kcal/mol; ΔE = 18.9 ± 0.7 kcal/mol
  C#C/C(=C\O)CC(C)F.Cl   Ea = 53.5 ± 0.8 kcal/mol; ΔE = 7.4 ± 0.7 kcal/mol
  C/C=C/C(=C=CCl)CO.F   Ea = 59.3 ± 0.7 kcal/mol; ΔE = 13.7 ± 0.7 kcal/mol
  C[C@H](F)C[C@]1(/C=C\Cl)CO1   Ea = 63.1 ± 0.7 kcal/mol; ΔE = -3.1 ± 0.7 kcal/mol
  C[C@H](F)C[C@@]1(/C=C/Cl)CO1   Ea = 66.5 ± 0.7 kcal/mol; ΔE = -3.9 ± 0.7 kcal/mol
  C=C(C#CCl)CC(C)F.O   Ea = 74.2 ± 0.7 kcal/mol; ΔE = 15.2 ± 0.7 kcal/mol
  CC(F)CC1=C(CCl)OC1   Ea = 79.7 ± 0.8 kcal/mol; ΔE = -2.5 ± 0.7 kcal/mol
  C[C@H](F)C[C@@H]1COC=C1Cl   Ea = 87.6 ± 0.7 kcal/mol; ΔE = -22.2 ± 0.7 kcal/mol

---

From CC/C=C(\F)OC(=O)CC
  CC=C=O.CCCC(=O)F   Ea = 52.0 ± 0.7 kcal/mol; ΔE = 10.2 ± 0.7 kcal/mol
  CCC#CF.CCC(=O)O   Ea = 67.8 ± 0.7 kcal/mol; ΔE = 43.5 ± 0.7 kcal/mol
  C/C=C(/O)O/C(F)=C/CC   Ea = 78.5 ± 0.7 kcal/mol; ΔE = 25.7 ± 0.7 kcal/mol

---

From O=NC1=C=C(N=O)C12CC2
  O=[N+]=C=C1/C(=N/[O-])C12CC2   Ea = 11.5 ± 2.1 kcal/mol; ΔE = -25.3 ± 2.1 kcal/mol
  O=NC1=C(C#[N+][O-])C12CC2   Ea = 11.5 ± 2.2 kcal/mol; ΔE = -25.3 ± 2.1 kcal/mol

---

From CC1=C(O)C([SiH3])(Cl)OC1
  Cc1coc([SiH3])c1O.Cl   Ea = 26.2 ± 0.6 kcal/mol; ΔE = 0.8 ± 0.6 kcal/mol
  C=C(C)C(=O)C(=O)[SiH3].Cl   Ea = 40.5 ± 0.7 kcal/mol; ΔE = 13.6 ± 0.6 kcal/mol
  CC1=C(O)C(Cl)[SiH2]OC1   Ea = 47.1 ± 0.6 kcal/mol; ΔE = -36.1 ± 0.6 kcal/mol
  Cc1coc(Cl)c1O.[SiH4]   Ea = 51.7 ± 0.7 kcal/mol; ΔE = 19.2 ± 0.6 kcal/mol

---

From C[C@]1(O)COC[C@@H]1N
  C=C1COCC1N.O   Ea = 70.5 ± 0.6 kcal/mol; ΔE = 16.7 ± 0.6 kcal/mol
  CC1=C(N)COC1.O   Ea = 71.0 ± 0.6 kcal/mol; ΔE = 9.2 ± 0.6 kcal/mol
  CC1(O)C=COC1.N   Ea = 72.3 ± 0.6 kcal/mol; ΔE = 10.6 ± 0.6 kcal/mol
  CC1=COCC1N.O   Ea = 72.7 ± 0.6 kcal/mol; ΔE = 10.2 ± 0.6 kcal/mol
  C[C@@]12COC[C@@H]1[NH2+]2.[OH-]   Ea = 77.1 ± 0.6 kcal/mol; ΔE = 74.4 ± 0.6 kcal/mol
  COCC(N)C(C)=O   Ea = 85.9 ± 0.6 kcal/mol; ΔE = 4.3 ± 0.6 kcal/mol
  C=C(N)C(C)(O)CO   Ea = 86.1 ± 0.6 kcal/mol; ΔE = 0.5 ± 0.6 kcal/mol
  CC(=O)COCCN   Ea = 88.3 ± 0.6 kcal/mol; ΔE = 6.3 ± 0.6 kcal/mol
  COCC(C)(O)C=N   Ea = 102.3 ± 0.6 kcal/mol; ΔE = 12.1 ± 0.6 kcal/mol

---

From CNC(CCS)OC
  C/N=C\CCS.CO   Ea = 54.6 ± 0.6 kcal/mol; ΔE = 18.3 ± 0.6 kcal/mol
  C.CNC(=O)CCS   Ea = 91.1 ± 2.1 kcal/mol; ΔE = -21.8 ± 0.6 kcal/mol
  COC.N=CCCS   Ea = 94.8 ± 0.6 kcal/mol; ΔE = 20.1 ± 0.6 kcal/mol
  C/N=C/OC.CCS   Ea = 99.6 ± 0.6 kcal/mol; ΔE = 9.4 ± 0.6 kcal/mol
  C/N=C\OC.CCS   Ea = 104.9 ± 0.6 kcal/mol; ΔE = 13.8 ± 0.6 kcal/mol